Computed reactions, easiest found (gas phase, electronic energies; reactants and products apart; closed-shell steps only; from a machine-learned potential)

Reactant: C=C(C[SiH](N)O)SCO
Product: C=O.CC(=S)C[SiH](N)O
Barrier: 1.44 ± 0.03 eV
Reaction energy: 0.61 ± 0.03 eV

Reactant: C=C(C[SiH](N)O)SCO
Product: C=C(C)SCO.N=[SiH]O
Barrier: 2.32 ± 0.03 eV
Reaction energy: 2.29 ± 0.03 eV

Reactant: C=C(C[SiH](N)O)SCO
Product: C=C(S)C[SiH](N)O.C=O
Barrier: 2.44 ± 0.03 eV
Reaction energy: 0.85 ± 0.03 eV

Reactant: C=C(C[SiH](N)O)SCO
Product: C=C(C)SCO.N[SiH]=O
Barrier: 2.99 ± 0.03 eV
Reaction energy: 1.67 ± 0.03 eV

Reactant: C[C@@H]1CN1[C@@](C)(N)F
Product: CC(=N)N1CC1C.F
Barrier: 1.27 ± 0.03 eV
Reaction energy: 0.57 ± 0.02 eV

Reactant: C[C@@H]1CN1[C@@](C)(N)F
Product: C/C(F)=N/C(C)CN
Barrier: 2.84 ± 0.09 eV
Reaction energy: -0.49 ± 0.02 eV

Reactant: C[C@@H]1CN1[C@@](C)(N)F
Product: C=CCNC(C)(N)F
Barrier: 3.08 ± 0.02 eV
Reaction energy: -0.25 ± 0.02 eV

Reactant: NC(=C=O)C(=C=O)NCCl
Product: NC1=C(NCCl)C(=O)C1=O
Barrier: 0.40 ± 0.03 eV
Reaction energy: -1.58 ± 0.03 eV

Reactant: NC(=C=O)C(=C=O)NCCl
Product: C=NC(=C=O)C(N)=C=O.Cl
Barrier: 1.11 ± 0.03 eV
Reaction energy: 0.73 ± 0.03 eV

Reactant: CC1SON=C/C1=C/Cl
Product: CC1/C(=C\Cl)C=NS1=O
Barrier: 0.94 ± 0.09 eV
Reaction energy: -1.24 ± 0.03 eV

Reactant: CC1SON=C/C1=C/Cl
Product: C[C@@H]1S[C@@H](Cl)/C1=C\N=O
Barrier: 2.71 ± 0.09 eV
Reaction energy: 0.62 ± 0.09 eV

Reactant: CC1SON=C/C1=C/Cl
Product: CC1=C([CH-]Cl)C=NO[SH+]1
Barrier: 3.09 ± 0.03 eV
Reaction energy: 1.75 ± 0.03 eV

Reactant: CC1SON=C/C1=C/Cl
Product: CC(=S)/C(=C\Cl)CN=O
Barrier: 3.41 ± 0.03 eV
Reaction energy: 0.70 ± 0.03 eV

Reactant: CC1SON=C/C1=C/Cl
Product: ClC[C@@]12C=NOS[C@@H]1C2
Barrier: 3.60 ± 0.09 eV
Reaction energy: 0.48 ± 0.03 eV

Reactant: O=C[C@@]12N[C@@H]1CO2
Product: [O-]/C=C1\[NH+]=CCO1
Barrier: 1.16 ± 0.09 eV
Reaction energy: -0.43 ± 0.02 eV

Reactant: O=C[C@@]12N[C@@H]1CO2
Product: [O-]/C=C1/[NH+]=CCO1
Barrier: 1.23 ± 0.09 eV
Reaction energy: -0.30 ± 0.02 eV

Reactant: O=C[C@@]12N[C@@H]1CO2
Product: O/C=C1\N=CCO1
Barrier: 1.82 ± 0.02 eV
Reaction energy: -1.48 ± 0.02 eV

Reactant: O=C[C@@]12N[C@@H]1CO2
Product: O/C=C1/NC=CO1
Barrier: 2.33 ± 0.02 eV
Reaction energy: -1.04 ± 0.02 eV

Reactant: O=C[C@@]12N[C@@H]1CO2
Product: O=CC1=NC1CO
Barrier: 2.39 ± 0.02 eV
Reaction energy: -0.20 ± 0.02 eV

Reactant: C[C@@H]1C(=C=C(O)[SiH3])[C@@H]1C
Product: C[C@@H]1/C(=C/C(=O)[SiH3])[C@@H]1C
Barrier: 2.18 ± 0.03 eV
Reaction energy: -0.81 ± 0.03 eV

Reactant: C[C@H]1C[C@@H](CS)C1
Product: C=CCC(C)CS
Barrier: 2.97 ± 0.09 eV
Reaction energy: -0.08 ± 0.02 eV

Reactant: C[C@H]1C[C@@H](CS)C1
Product: C=S.CC1CCC1
Barrier: 3.50 ± 0.02 eV
Reaction energy: 1.28 ± 0.02 eV

Reactant: C#C[C@@](C)(F)O[C@@H](C)Br
Product: C=C=C(C)F.CC(=O)Br
Barrier: 2.02 ± 0.03 eV
Reaction energy: 0.10 ± 0.03 eV

Reactant: CCC1=COC1.S=C1C[C-]2[S+]3OC123
Product: CCC1=COC1C1(S)C[C-]2[S+]3OC231
Barrier: 1.03 ± 0.04 eV
Reaction energy: -1.00 ± 0.04 eV

Reactant: CCC1=COC1.S=C1C[C-]2[S+]3OC123
Product: CCC12COC1C13C[C-](S2)C12O[S+]23
Barrier: 1.09 ± 0.04 eV
Reaction energy: -0.43 ± 0.04 eV

Reactant: CCC1=COC1.S=C1C[C-]2[S+]3OC123
Product: C/C=C1\COC1C1(S)C[C-]2[S+]3OC231
Barrier: 1.14 ± 0.04 eV
Reaction energy: -1.09 ± 0.04 eV

Reactant: CC1(C=N)N=N1.CC=C=C(N)N
Product: C/C=C(\C(=N)N)C(N)C1(C)N=N1
Barrier: 0.73 ± 0.04 eV
Reaction energy: -1.87 ± 0.04 eV

Reactant: C#CC(=C=N)NC
Product: C#C/C([C]N)=N\C
Barrier: 1.69 ± 0.02 eV
Reaction energy: 0.71 ± 0.02 eV

Reactant: C#CC(=C=N)NC
Product: C=C=C(C#N)NC
Barrier: 1.79 ± 0.02 eV
Reaction energy: -1.28 ± 0.02 eV

Reactant: C#CC(=C=N)NC
Product: C=C=C=C=N.C=N
Barrier: 2.15 ± 0.02 eV
Reaction energy: 0.78 ± 0.02 eV

Reactant: C#CC(=C=N)NC
Product: C#C/C(C=N)=N\C
Barrier: 2.19 ± 0.02 eV
Reaction energy: -0.76 ± 0.02 eV

Reactant: C#CC(=C=N)NC
Product: CNC1=C=CC1=N
Barrier: 2.20 ± 0.02 eV
Reaction energy: 0.64 ± 0.02 eV

Reactant: C#CC(=C=N)NC
Product: C#CC1(NC)C=N1
Barrier: 2.57 ± 0.02 eV
Reaction energy: 0.58 ± 0.02 eV

Reactant: C#CC(=C=N)NC
Product: C#C[C-](C=N)[NH+]=C
Barrier: 2.87 ± 0.03 eV
Reaction energy: 0.06 ± 0.02 eV

Reactant: C#CC(=C=N)NC
Product: C#CC(=N)C(C)=N
Barrier: 3.21 ± 0.02 eV
Reaction energy: -1.16 ± 0.02 eV

Reactant: C#CC(=C=N)NC
Product: C/N=C1/C=CC1=N
Barrier: 3.54 ± 0.09 eV
Reaction energy: -1.14 ± 0.02 eV

Reactant: ClC1=C=NCN1
Product: C=[NH+][C-](Cl)C#N
Barrier: 0.81 ± 0.02 eV
Reaction energy: -1.17 ± 0.02 eV